Lowest calculated barriers found (gas phase, electronic energies; products apart; closed-shell steps only; from a machine-learned potential)

Reactant: CCC1(CC#N)CC1
Product: CCC(=CC#N)CC
Barrier: 77.6 ± 2.1 kcal/mol
Reaction energy: -9.2 ± 0.6 kcal/mol

Reactant: CCC1(CC#N)CC1
Product: C/C=C(\CC)CC#N
Barrier: 80.6 ± 2.1 kcal/mol
Reaction energy: -6.1 ± 0.6 kcal/mol

Reactant: CCC1(CC#N)CC1
Product: C=C=N.CC=C1CC1
Barrier: 83.7 ± 0.6 kcal/mol
Reaction energy: +61.4 ± 0.6 kcal/mol

Reactant: CCC1(CC#N)CC1
Product: C=C=N.CCC1=CC1
Barrier: 88.9 ± 0.6 kcal/mol
Reaction energy: +75.2 ± 0.6 kcal/mol

Reactant: CCC1(CC#N)CC1
Product: N=C1CCC2(CC2)C1
Barrier: 97.3 ± 0.6 kcal/mol
Reaction energy: +3.3 ± 0.6 kcal/mol

Reactant: CCC1(CC#N)CC1
Product: CC[C@]12CC(=N)[C@H]1C2
Barrier: 106.1 ± 0.6 kcal/mol
Reaction energy: +21.7 ± 0.6 kcal/mol

Reactant: CCC1(CC#N)CC1
Product: CC1C(=N)CC12CC2
Barrier: 106.6 ± 0.7 kcal/mol
Reaction energy: +23.3 ± 0.6 kcal/mol


Reactant: C[C@H]1C(=O)[C@@H]1C=C1CC1
Product: C/C=C/C=C1CC1.[C-]#[O+]
Barrier: 27.5 ± 0.4 kcal/mol
Reaction energy: -22.3 ± 0.4 kcal/mol

Reactant: C[C@H]1C(=O)[C@@H]1C=C1CC1
Product: CCC(=O)/C=C/C1=CC1
Barrier: 59.9 ± 0.4 kcal/mol
Reaction energy: -15.2 ± 0.4 kcal/mol


Reactant: COC(C)C(=O)SC#N
Product: COC(C)=C=O.N=C=S
Barrier: 51.1 ± 0.6 kcal/mol
Reaction energy: +34.0 ± 0.6 kcal/mol

Reactant: COC(C)C(=O)SC#N
Product: C/C=C(/O)SC#N.C=O
Barrier: 65.7 ± 0.6 kcal/mol
Reaction energy: +29.0 ± 0.6 kcal/mol

Reactant: COC(C)C(=O)SC#N
Product: CO/C(C)=C(/O)SC#N
Barrier: 77.2 ± 0.6 kcal/mol
Reaction energy: +17.3 ± 0.6 kcal/mol

Reactant: COC(C)C(=O)SC#N
Product: COC(C)(C=O)SC#N
Barrier: 85.5 ± 0.7 kcal/mol
Reaction energy: +8.8 ± 0.6 kcal/mol